Loss of methanethiol: 8 computed examples (gas phase, electronic energies; products apart, ions in contact; closed-shell steps only; ±0.6 kcal/mol)

(barrier, reaction energy; kcal/mol)
COCOC(=[NH2+])CC(=O)SC>>COC1OC(=[NH2+])CC1=O.CS  82.0  20.3
CS[C@H]1C=C(O)[C@H](Cl)C1>>CS.OC1=C(Cl)CC=C1  47.1  21.0
CS/C(C)=C\CC1=CC1>>C=C=CCC1=CC1.CS  86.2  37.5
CN[C@](C)(SC)[C@]1(N=O)C[SiH2]1>>C/N=C(/C)C1(N=O)C[SiH2]1.CS  48.1  17.8
COC(=C=O)CC(O)SC>>COC(=C=O)CC=O.CS  52.0  17.3
CS[C@H]1C=C(O)[C@H](Cl)C1>>CS.O=C1C=CCC1Cl  65.6  12.9
CCOCN(O)SC>>CCOCN=O.CS  56.0  17.6
CSC(N)C1=CN1>>CS.N/C=C1C=N\1  35.3  3.0